Calculated reaction path (gas phase, no zero-point energy; ±0.7 kcal/mol)

O=C=C=C1CC(Cl)=C1F → C=C(Cl)C(F)=C=C=C=O (ring opening)

Reactant (Å):
O -3.15 0.15 -2.27
C -2.17 0.35 -1.68
C -1.07 0.79 -1.12
C -0.15 0.36 -0.26
C 0.10 -0.93 0.56
C 1.32 -0.19 1.05
Cl 2.54 -0.62 2.13
C 1.06 0.91 0.32
F 1.66 2.07 0.17
H 0.30 -1.81 -0.05
H -0.66 -1.14 1.31

Transition state (Å), 32.3 kcal/mol above it:
O -2.86 0.71 -2.84
C -2.06 0.76 -2.00
C -1.13 0.95 -1.12
C -0.37 0.62 -0.14
C 0.45 -1.33 0.42
C 1.27 -0.31 0.95
Cl 2.91 -0.47 1.38
C 0.59 0.88 0.81
F 0.76 2.01 1.48
H 0.87 -2.12 -0.18
H -0.51 -1.52 0.88

Product (Å), at 9.5 kcal/mol:
O -3.14 1.38 -2.75
C -2.27 1.26 -1.99
C -1.26 1.15 -1.20
C -0.41 0.96 -0.27
C 0.67 -1.72 0.62
C 1.23 -0.52 0.79
Cl 2.91 -0.35 1.15
C 0.50 0.74 0.66
F 0.81 1.71 1.53
H 1.27 -2.62 0.65
H -0.39 -1.80 0.45

Changing bonds at start, saddle and product (Å; atoms numbered as listed): C4-C5 1.55, 2.18, 3.02


NCCC(F)F → C=CC(F)F.N (loss of ammonia)

Reactant (Å):
C -0.58 0.01 0.94
C -0.38 0.61 -0.44
N 0.65 0.11 1.73
C 0.32 -0.30 -1.42
F -0.42 -1.43 -1.61
F 1.53 -0.71 -0.93
H -1.34 0.59 1.45
H -0.96 -1.01 0.83
H -1.34 0.87 -0.89
H 0.21 1.53 -0.36
H 0.48 -0.23 2.67
H 1.37 -0.48 1.33
H 0.50 0.15 -2.39

Transition state (Å), 61.7 kcal/mol above it:
C -0.64 -0.16 0.84
C -0.48 0.56 -0.47
N 0.66 0.27 1.50
C 0.15 -0.27 -1.50
F -0.57 -1.40 -1.86
F 1.34 -0.81 -1.01
H -1.46 0.24 1.44
H -0.69 -1.25 0.82
H -1.36 1.08 -0.84
H 0.67 1.05 0.62
H 0.63 0.54 2.48
H 1.40 -0.41 1.34
H 0.38 0.25 -2.42

Product (Å), at 14.5 kcal/mol:
C -1.33 0.60 0.38
C -1.38 0.31 -0.92
N 1.63 -0.22 2.15
C -0.24 -0.27 -1.68
F -0.61 -1.44 -2.25
F 0.82 -0.53 -0.88
H -2.21 1.02 0.86
H -0.45 0.43 0.98
H -2.27 0.48 -1.51
H 2.30 0.51 1.95
H 1.97 -0.70 2.97
H 1.69 -0.87 1.38
H 0.12 0.38 -2.49

Bond lengths, start to saddle to product (Å; atoms in order): C1-N3 1.46, 1.53, 3.55; C2-H10 1.09, 1.66, 4.67; N3-H10 2.57, 1.18, 1.01


C=C=C1C(=C)[C@H](O)O[C@]1(N)O → C=C=C(C(=C)C(O)O)C(N)=O

Reactant (Å):
C 1.93 -0.92 -2.31
C 1.15 -0.53 -1.34
C 0.36 -0.16 -0.36
C -0.33 -1.01 0.61
C -0.38 -2.34 0.69
C -1.01 -0.05 1.56
O -2.38 0.02 1.20
O -0.36 1.18 1.37
C 0.01 1.29 -0.03
N 1.08 2.19 -0.22
O -1.06 1.78 -0.76
H 1.54 -1.12 -3.30
H 3.00 -1.03 -2.15
H 0.13 -2.96 -0.04
H -0.94 -2.83 1.48
H -0.90 -0.32 2.61
H -2.80 0.65 1.80
H 1.86 1.95 0.36
H 0.76 3.13 -0.02
H -1.83 1.26 -0.51

Transition state (Å), 33.1 kcal/mol above it:
C 2.04 -1.02 -2.09
C 1.22 -0.53 -1.21
C 0.35 -0.06 -0.34
C -0.43 -0.89 0.59
C -0.38 -2.23 0.62
C -1.28 -0.08 1.56
O -2.64 -0.32 1.19
O -0.94 1.24 1.48
C 0.14 1.42 -0.35
N 1.21 2.18 -0.36
O -0.99 1.99 -0.71
H 1.69 -1.29 -3.08
H 3.09 -1.18 -1.86
H 0.23 -2.79 -0.08
H -0.95 -2.78 1.35
H -1.13 -0.46 2.58
H -3.17 0.26 1.74
H 2.12 1.80 -0.15
H 1.09 3.18 -0.44
H -1.46 1.74 0.21

Product (Å), at -9.9 kcal/mol:
C 2.74 -1.08 -0.51
C 1.57 -0.53 -0.42
C 0.39 0.06 -0.35
C -0.79 -0.64 0.23
C -1.42 -1.60 -0.45
C -1.20 -0.23 1.63
O -2.45 -0.80 1.90
O -1.20 1.15 1.81
C 0.18 1.44 -0.90
N 1.22 2.00 -1.55
O -0.90 2.01 -0.78
H 3.01 -1.69 -1.36
H 3.47 -0.97 0.28
H -1.09 -1.87 -1.44
H -2.28 -2.10 -0.03
H -0.46 -0.61 2.34
H -2.76 -0.40 2.72
H 2.11 1.54 -1.58
H 1.12 2.94 -1.87
H -1.47 1.57 0.98

Bond lengths, start to saddle to product (Å; atoms in order): O8-C9 1.45, 2.13, 3.05; O11-H20 0.96, 1.06, 1.89; O8-H20 2.39, 1.46, 0.97